Isomers by computed energy, kJ/mol (gas phase, no zero-point energy; best shapes found)

isomer,energy
CCSC1=CN=C(PC)C1,0
C=C(N=C=CSCC)PC,130 ± 3
CCSC#C/N=C(\C)PC,139 ± 3
CCSC1[C]N=C(PC)C1,283 ± 9
C=C([N+]#CCSCC)[P-]C,289 ± 9